Easiest reactions found, calculated (gas phase, no zero-point energy; products apart; machine-learned potential, ±0.6 kcal/mol)

{"reactant": "C/C=N\\C(=N)SC(C)=N", "reactions_kcal_mol": [{"product": "C/C=N\\C(N)=S.CC#N", "barrier": 15.6, "reaction_energy": -5.0}, {"product": "C=C/N=C(\\N)SC(C)=N", "barrier": 47.0, "reaction_energy": -0.5, "type": "[1,5] hydrogen shift"}, {"product": "C=C(N)SC(=N)/N=C\\C", "barrier": 65.8, "reaction_energy": 6.4, "type": "[1,3] hydrogen shift"}]}